Computed reactions, easiest found (gas phase, electronic energies; reactants and products apart; closed-shell steps only; from a machine-learned potential)

reactant: O=C=C=C(F)C(=O)CCCl
product: C=CC(=O)C(F)=C=C=O.Cl
barrier: 252 ± 3 kJ/mol
reaction energy: +75 ± 3 kJ/mol

reactant: O=C=C=C(F)C(=O)CCCl
product: O=C=C=C(F)/C(O)=C\CCl
barrier: 302 ± 3 kJ/mol
reaction energy: +31 ± 3 kJ/mol

reactant: O=C=C=C(F)C(=O)CCCl
product: O=C1C=C(F)C(=O)C1CCl
barrier: 438 ± 3 kJ/mol
reaction energy: -145 ± 3 kJ/mol

reactant: CSC[C@H](C)[C@H](N)CNO
product: CSC[C@H](C)[C@H](N)C=N.O
barrier: 258 ± 3 kJ/mol
reaction energy: -102 ± 3 kJ/mol

reactant: CSC[C@H](C)[C@H](N)CNO
product: CSC/C(C)=C/CNO.N
barrier: 294 ± 3 kJ/mol
reaction energy: +59 ± 3 kJ/mol

reactant: CSC[C@H](C)[C@H](N)CNO
product: C/C=C/SC.[NH3+][CH-]CNO
barrier: 337 ± 3 kJ/mol
reaction energy: +337 ± 3 kJ/mol

reactant: C#CCOC.NO
product: C=C(COC)ON
barrier: 196 ± 2 kJ/mol
reaction energy: -138 ± 2 kJ/mol

reactant: C#CCOC.NO
product: C#CCO.CON
barrier: 309 ± 2 kJ/mol
reaction energy: -1 ± 2 kJ/mol

reactant: C=CC=C.COC
product: C/C=C\CCOC
barrier: 221 ± 8 kJ/mol
reaction energy: -98 ± 1 kJ/mol

reactant: C=CC=C.COC
product: C=CC(C)COC
barrier: 309 ± 1 kJ/mol
reaction energy: -97 ± 1 kJ/mol

reactant: C=CC=C.COC
product: C=CC(CC)OC
barrier: 370 ± 1 kJ/mol
reaction energy: -104 ± 1 kJ/mol